Loss of propene: 6 computed examples (gas phase, electronic energies; products apart; closed-shell steps only; from a machine-learned potential, ±0.6 kcal/mol)

reaction energy, barrier in kcal/mol
C=C(C)OCSF | C=CC.O=CSF | 7.0 | 94.4
C=C=NC(C#N)C(C)C | C=C/N=C/C#N.C=CC | 21.0 | 56.4
CCC[SiH2]C1(C)CC1 | C=CC.CC1([SiH3])CC1 | 31.2 | 76.6
C/C=C(/C)C(=N)CC(C)C | C=C(N)/C(C)=C\C.C=CC | 27.7 | 63.8
CC(C)C(C)(C#N)N=N | C/C(C#N)=N/N.C=CC | 16.8 | 47.8
CC(C)C(C)(C#N)N=N | C/C(C#N)=N\N.C=CC | 18.8 | 50.1